Isomers, calculated energies in kcal/mol (gas phase, no zero-point energy; best shapes found; ±0.8 kcal/mol)

O[C@]12CN[C@H](C1)SC2  0.0
CSC1CC(=O)CN1  2.7
CS/C=N/CC(C)=O  8.6
C=C(NCC=O)SC  19.5
C[NH+]1CC(=O)CC1[S-]  23.9

C=CNC(=O)N=C=COC=O  0.0
O=C=N[C@H]1C[C@H]1/C=N\OC=O  18.2
C#CN(OC=O)C(=O)NC=C  45.0

CS[C@]12C[C@H](NCS1)OC2=O  0.0
CSC1(CC=O)SCNC1=O  2.3
CSC1(C(=O)O)CC=NCS1  5.3
C=N[C@H]1C[C@](S)(SC)C(=O)O1  12.9
CSC1=C(O)OC(NC=S)C1  17.3
CSC1(C)SCN=COC1=O  19.3

CCC1=C(/C(Cl)=N/C)OCS1  0.0
C/C=C1/SCOC1/C(Cl)=N/C  2.9
CC=C=C(OCS)/C(Cl)=N/C  33.5